[R]C1NC1S: computed barriers for 5 substituents R (electronic energies, gas phase; closed-shell steps only; lowest routes found; from a machine-learned potential)

R = hydroxymethyl: OC[C@H]1N[C@H]1S → OCC/N=C/S

| R | barrier (kJ/mol) | reaction energy (kJ/mol) |
|---|---|---|
| hydroxymethyl | 290 ± 2 | -53 ± 2 |
| 2-furyl | 289 ± 3 | -55 ± 3 |
| trimethylsilyl | 257 ± 2 | -58 ± 2 |
| phenyl | 281 ± 3 | -50 ± 3 |
| 4-(trifluoromethyl)phenyl | 283 ± 4 | -51 ± 4 |